Easiest computed reactions found for CCS, by partner (gas phase, electronic energies; reactants and products apart; closed-shell steps only; machine-learned potential)

| partner | products | barrier (kcal/mol) | reaction energy (kcal/mol) |
|---|---|---|---|
| formonitrile oxide | CCS/C=N\O | 14.9 ± 0.4 | -34.4 ± 0.4 |
| formic acid | CCSC(O)O | 40.9 ± 0.4 | 1.9 ± 0.4 |
| hydrogen sulfide | CCSS.[H][H] | 78.1 ± 2.0 | 10.3 ± 0.3 |
| trimethylamine | CCCS.CNC | 103.3 ± 2.1 | -3.7 ± 0.5 |
| boron trifluoride | CCSB(F)F.F | 30.0 ± 0.5 | 17.3 ± 0.5 |
| methylenetrimethylphosphorane | CCSP(C)(C)(C)C | -2.0 ± 0.6 | -17.3 ± 0.6 |
| trimethylphosphine | C.CCSP(C)C | 74.3 ± 0.5 | -13.6 ± 0.5 |
| phosphine | CCS[PH4] | 44.2 ± 0.3 | 26.3 ± 0.3 |
| phosphaethene | CCSPC | 28.3 ± 0.3 | -39.4 ± 0.3 |
| hydrogen fluoride | CCF.S | 69.6 ± 0.3 | 7.4 ± 0.3 |